Isomers by computed energy, kJ/mol (electronic energies, gas phase; best shapes found; from a machine-learned potential, ±2 kJ/mol)

CN1CC(=O)CC1=O < CN1C=C(O)CC1=O < Cn1cc(O)cc1O < CC(=O)N(C)C=C=O < C/N=C/C(O)=C\C=O < C[N+]1=CC(O)C=C1[O-]
0, 56, 98, 121, 128, 185

---

O=C[C@H]1CC[C@@H]1CCl < O/C=C/CC/C=C\Cl < O/C=C/CC/C=C/Cl
0, 28, 32

---

BrCC1=NC=NC1 < BrC1=NC=NCC1 < BrC1=CCNC=N1 < BrC1CC=NC=N1 < Br[C@]12C[C@H]1NC=N2 < Br[C@H]1N=CN2C[C@@H]12 < C=N/C=N\C(=C)Br
0, 16, 19, 31, 68, 96, 132

---

NN1CC(O)CCC1=O < CCC(=O)N(N)/C=C/O < C/C=C(/O)N(N)/C=C/O
0, 83, 200